Loss of carbon monoxide, calculated (gas phase, electronic energies; closed-shell steps only; from a machine-learned potential)

(barrier; kcal/mol)
C/C=C(\C)C(=C=COC)C=O>>CCC(C)=C=C=COC.[C-]#[O+]  53.4 ± 0.5
C/C=C(/CO)C(=O)Br>>C/C=C(\Br)CO.[C-]#[O+]  57.4 ± 0.6
N=CC(=O)SC(=O)Br>>N=CC(=O)SBr.[C-]#[O+]  62.6 ± 2.1
CCc1c([O-])oc[n+]1C>>CCC(=C=O)NC.[C-]#[O+]  77.6 ± 0.6
CCC(C)(C=O)COC>>CCC(C)COC.[C-]#[O+]  82.0 ± 0.4
C=C(C)C(C)(C)OC(C)=O>>C=C(C)C(C)(C)OC.[C-]#[O+]  111.2 ± 0.4